Easiest reactions found, calculated (electronic energies, gas phase; reactants and products apart; closed-shell steps only)

# C1N=C2CCOC2=N1

| product | barrier (kJ/mol) | reaction energy (kJ/mol) | kind |
|---|---|---|---|
| c1nc2c([nH]1)CCO2 | 174 ± 2 | -7 ± 2 | [1,5] hydrogen shift |
| c1nc2c([nH]1)OCC2 | 188 ± 2 | 1 ± 2 | [1,5] hydrogen shift |
| O=CCC1=NCN=C1 | 489 ± 2 | -6 ± 2 |  |


# N#C[C@@]12BC[C@@H](C1)C2=O

| product | barrier (kJ/mol) | reaction energy (kJ/mol) | kind |
|---|---|---|---|
| C=CCBC(=C=O)C#N | 130 ± 3 | -15 ± 3 |  |
| C=C(BCC=C=O)C#N | 175 ± 3 | 41 ± 3 |  |
| BCC1C=C(C#N)C1=O | 175 ± 3 | 97 ± 3 |  |
| N#CC1(C#[O+])[BH2-]C=CC1 | 183 ± 3 | 88 ± 3 |  |
| N#CC1=BCC(C=O)C1 | 301 ± 3 | 107 ± 3 |  |


# CN(O)C(Br)(CO)CCl

| product | barrier (kJ/mol) | reaction energy (kJ/mol) | kind |
|---|---|---|---|
| C=NC(Br)(CO)CCl.O | 288 ± 3 | -81 ± 3 | loss of water |
| CN(O)C(O)(Br)CCCl | 426 ± 3 | -11 ± 3 |  |


# NC1=CPCC1.NC1=C[C@@H]2O[C@H]12

| product | barrier (kJ/mol) | reaction energy (kJ/mol) | kind |
|---|---|---|---|
| NC1=CCP[C@@H]1[C@]1(N)C[C@@H]2O[C@@H]21 | 139 ± 4 | -148 ± 4 | addition |


# O=C=C1NCC(S)O1

| product | barrier (kJ/mol) | reaction energy (kJ/mol) | kind |
|---|---|---|---|
| O=CC(=O)NCC=S | 68 ± 2 | -150 ± 2 |  |
| O=CNCC=S.[C-]#[O+] | 147 ± 3 | -144 ± 2 | loss of carbon monoxide |
| O=C=C(O)NCC=S | 154 ± 2 | 16 ± 2 |  |
| O=C=C=NCC(O)S | 321 ± 3 | 59 ± 2 |  |


# C/C=N/CN=C=C(C)C

| product | barrier (kJ/mol) | reaction energy (kJ/mol) | kind |
|---|---|---|---|
| C=NC(C)C(C)(C)C#N | 71 ± 3 | -118 ± 3 | [3,3] sigmatropic shift |
| C=NC=C(C)C.CC#N | 164 ± 3 | -41 ± 3 |  |
| C/C=N/C=N\[C]C(C)C | 240 ± 3 | 70 ± 3 | [1,4] hydrogen shift |
| C=CNCN=C=C(C)C | 290 ± 3 | 17 ± 3 | [1,3] hydrogen shift |
| C=CN=C.CC(C)=C=N | 306 ± 3 | 96 ± 3 |  |


# CN1C[C@@H]2C(=O)[C@H](O)C=C21

| product | barrier (kJ/mol) | reaction energy (kJ/mol) | kind |
|---|---|---|---|
| C=C1C(C(=O)C=O)CN1C | 256 ± 3 | -12 ± 3 |  |
| CN1C[C@H]2C1=C[C@H]1O[C@]12O | 270 ± 3 | 81 ± 3 |  |
| CN1CC([C]O)/C1=C\C=O | 279 ± 3 | 146 ± 3 |  |
| C[N+]1=C2CC(O)=C([O-])C2C1 | 285 ± 3 | 92 ± 3 | [1,2] hydrogen shift |
| CN1CC(C=O)=C1/C=C\O | 318 ± 3 | 10 ± 3 |  |
| CN1CC2=C1CC(O)C2=O | 342 ± 3 | -4 ± 3 |  |
| CN1C[C@@H]2C(=O)[C@@H]3O[C@@H]3[C@H]21 | 373 ± 3 | 153 ± 3 |  |


# CC1(S)CC=C(CN)O1

| product | barrier (kJ/mol) | reaction energy (kJ/mol) | kind |
|---|---|---|---|
| CC(=S)CCC(=O)CN | 137 ± 3 | -11 ± 3 |  |
| CC(=S)C/C=C(\O)CN | 164 ± 3 | 18 ± 3 |  |
| Cc1ccc(CN)o1.S | 217 ± 3 | 15 ± 3 | loss of hydrogen sulfide |
| C=C1CC=C(CN)O1.S | 231 ± 3 | 86 ± 3 | loss of hydrogen sulfide |
| CC(S)/C=C\C(=O)CN | 253 ± 3 | 8 ± 3 |  |
| C/C=C(/CN)OC(C)=S | 322 ± 3 | 31 ± 3 |  |
| C.NCC1=CCC(=S)O1 | 369 ± 9 | 39 ± 3 | loss of methane |